Calculated reaction path (gas phase, no zero-point energy; ±4 kJ/mol)

CC(=O)NCC(=O)C(=O)CC1CC1 → C=C1NCC(O)(C(=O)CC2CC2)O1

Start (Å)
C -2.29 -0.28 -0.01
C -1.12 0.44 -0.67
O -1.05 0.60 -1.86
C -0.06 1.02 0.27
O -0.41 1.36 1.38
C 1.32 1.13 -0.30
N -2.50 -1.55 -0.66
C -1.43 -2.37 -0.78
C -1.63 -3.65 -1.55
O -0.36 -2.06 -0.29
C 2.39 1.79 0.52
C 2.15 2.97 1.42
C 2.53 1.63 2.00
H -2.10 -0.41 1.05
H -3.19 0.33 -0.13
H 1.20 1.63 -1.27
H 1.60 0.10 -0.56
H -3.32 -1.71 -1.22
H -1.27 -4.47 -0.95
H -1.03 -3.60 -2.46
H -2.67 -3.82 -1.81
H 3.33 1.83 -0.02
H 1.13 3.28 1.58
H 2.88 3.76 1.42
H 3.53 1.52 2.39
H 1.76 1.09 2.53

Saddle point (Å), 229 kJ/mol above the start
C -2.48 -0.35 0.26
C -1.10 -0.16 -0.36
O -1.04 -0.15 -1.66
C -0.04 0.62 0.40
O -0.36 1.19 1.41
C 1.33 0.61 -0.22
N -2.83 -1.72 -0.16
C -1.64 -2.29 -0.57
C -1.44 -2.76 -1.87
O -0.64 -1.83 0.10
C 2.42 1.42 0.44
C 2.18 2.74 1.12
C 2.59 1.54 1.93
H -2.44 -0.25 1.34
H -3.19 0.37 -0.16
H 1.20 0.92 -1.26
H 1.62 -0.45 -0.28
H -3.58 -1.78 -0.83
H -0.49 -3.23 -2.08
H -1.24 -1.33 -2.02
H -2.30 -3.10 -2.44
H 3.35 1.36 -0.11
H 1.17 3.08 1.23
H 2.92 3.52 0.95
H 3.60 1.50 2.31
H 1.83 1.11 2.56

Product (Å), 97 kJ/mol from the start
C -2.40 -0.27 -0.00
C -0.99 -0.14 -0.58
O -0.95 0.50 -1.82
C 0.01 0.61 0.32
O -0.38 1.13 1.34
C 1.42 0.61 -0.18
N -2.79 -1.60 -0.46
C -1.66 -2.28 -0.90
C -1.57 -3.50 -1.42
O -0.56 -1.49 -0.69
C 2.46 1.39 0.60
C 2.18 2.69 1.28
C 2.51 1.47 2.10
H -2.37 -0.22 1.08
H -3.06 0.50 -0.38
H 1.38 0.96 -1.21
H 1.71 -0.45 -0.25
H -3.60 -1.67 -1.05
H -0.61 -3.87 -1.76
H -1.56 0.06 -2.41
H -2.44 -4.13 -1.48
H 3.43 1.33 0.12
H 1.16 3.04 1.32
H 2.93 3.47 1.20
H 3.48 1.41 2.56
H 1.70 1.03 2.66

Changing bonds at start, saddle and product (Å; atoms numbered as listed): C9-H20 1.09, 1.46, 3.70; C2-O10 2.64, 1.79, 1.42; O3-H20 4.24, 1.25, 0.96